Calculated reaction energies (gas phase, no zero-point energy; reactants and products apart)

product, reaction energy (kJ/mol)

Reactions of C=C(N)C(C)SC#CN
C/C=C(/N)CC(N)=C=S	-42 ± 3
C=CC(=C)N.NC=C=S	64 ± 3
C=C([NH-])C(C)[S+]=C=CN	191 ± 9

Reactions of CC(F)N(C)N.CC=C=C(O)F
C/C=C/C(=O)F.CC(F)N(C)N	-184 ± 4